Calculated reactions, lowest barriers found (gas phase, electronic energies; relative to separate molecules; products apart, ions in contact; machine-learned potential)

Start: C/N=C/[C@](O)(CS)[C@H](C)F

| product | reaction energy (eV) | barrier (eV) |
|---|---|---|
| CN[C@H]1SC[C@]1(O)[C@H](C)F | +0.05 ± 0.03 | 1.67 ± 0.03 |
| C=CC(O)(/C=N/C)CS.F | +0.75 ± 0.03 | 2.70 ± 0.03 |
| C=CF.CN/C=C(\O)CS | +1.39 ± 0.03 | 2.79 ± 0.03 |
| C/N=C/C(=C/S)C(C)F.O | +0.58 ± 0.03 | 2.94 ± 0.03 |
| C[C@H](F)[C@@]1(O)CSN(C)C1 | +0.19 ± 0.03 | 3.50 ± 0.03 |
| C/N=C/C(CS)=C(/C)F.O | +0.49 ± 0.03 | 3.53 ± 0.03 |
| C/N=C/[C@@H](O)[C@H](C)F.C=S | +1.23 ± 0.03 | 3.62 ± 0.03 |
| C/N=C/C(=[OH+])C(C)F.C[S-] | +2.57 ± 0.09 | 3.74 ± 0.03 |
| CN=C=C(CS)C(C)F.O | +0.98 ± 0.03 | 3.76 ± 0.03 |

---

Start: C=CN(C)C.CN(C)C1CO1

| product | reaction energy (eV) | barrier (eV) |
|---|---|---|
| C=CN(C)CC(CO)N(C)C | -1.36 ± 0.03 | 1.97 ± 0.04 |
| CN(C)[C@H]1CC[C@@H](N(C)C)O1 | -2.05 ± 0.03 | 2.07 ± 0.03 |
| C[C@H]([C@@H]1O[C@H]1N(C)C)N(C)C | -0.97 ± 0.03 | 2.79 ± 0.03 |
| C=C[N+](C)(C)[CH-]C(O)N(C)C | +1.37 ± 0.03 | 2.94 ± 0.03 |

---

Start: Br/C=C1\OCS1.CC(=O)N1ON=C1O

| product | reaction energy (eV) | barrier (eV) |
|---|---|---|
| CC(=O)N1ON(CO/C(S)=C\Br)C1=O | -1.40 ± 0.04 | 1.33 ± 0.04 |